Calculated relative energies of isomers, kJ/mol (electronic energies, gas phase; best shapes found; machine-learned potential, ±3 kJ/mol)

isomer,energy
C=C1C(=C)[C@](N)(Cl)[C@H]1C,0
C=C=C(C)C(C)C(=N)Cl,5
CC#CCN/C(Cl)=C\C,68
C#C[C@]1(C)[C@H](C)[C@@]1(N)Cl,73